Calculated reactions, lowest barriers found (gas phase, electronic energies; reactants and products apart; closed-shell steps only)

**CC(C)(N)C1CON1**
  C=O.CC(C)(N)C=N   barrier 37.9 ± 2.1 kcal/mol; ΔE -27.1 ± 0.6 kcal/mol  (retro-[2+2] cycloaddition)
  C=C(C)C1CON1.N   barrier 75.2 ± 0.6 kcal/mol; ΔE 19.2 ± 0.6 kcal/mol  (loss of ammonia)

---

**O=C/C=C/C(O)F**
  F.O=C/C=C/C=O   barrier 44.9 ± 0.5 kcal/mol; ΔE 8.2 ± 0.5 kcal/mol  (loss of hydrogen fluoride)
  O/C=C\[C@H]1O[C@@H]1F   barrier 52.5 ± 0.5 kcal/mol; ΔE 19.6 ± 0.5 kcal/mol
  O/C=C\C=C(/O)F   barrier 70.7 ± 0.5 kcal/mol; ΔE 6.1 ± 0.5 kcal/mol  ([1,5] hydrogen shift)
  F.O=CC=C=CO   barrier 72.7 ± 0.5 kcal/mol; ΔE 31.0 ± 0.5 kcal/mol  (loss of hydrogen fluoride)
  O=CC[C@H]1O[C@@H]1F   barrier 72.7 ± 0.5 kcal/mol; ΔE 16.7 ± 0.5 kcal/mol
  C=CC=O.O=CF   barrier 88.6 ± 0.5 kcal/mol; ΔE 7.4 ± 0.5 kcal/mol
  O=C/C=C/C(=O)F.[H][H]   barrier 91.7 ± 0.5 kcal/mol; ΔE 15.0 ± 0.5 kcal/mol  (loss of hydrogen)

---

**CCC#CC(F)CN**
  C=N.CCC=C=CF   barrier 55.9 ± 0.6 kcal/mol; ΔE 28.9 ± 0.6 kcal/mol
  CCC#C/C=C/N.F   barrier 62.5 ± 0.6 kcal/mol; ΔE 4.8 ± 0.6 kcal/mol  (loss of hydrogen fluoride)
  C=C(F)C#CCC.N   barrier 67.5 ± 0.6 kcal/mol; ΔE 13.4 ± 0.6 kcal/mol  (loss of ammonia)
  CC=C=C=CCN.F   barrier 68.9 ± 0.6 kcal/mol; ΔE 20.0 ± 0.6 kcal/mol  (loss of hydrogen fluoride)
  CCC(=C=CF)CN   barrier 72.7 ± 0.6 kcal/mol; ΔE 4.8 ± 0.6 kcal/mol  ([1,3] shift of a group)
  CCC1=CC(F)CN1   barrier 77.9 ± 0.6 kcal/mol; ΔE -30.1 ± 0.6 kcal/mol
  CCC1=C(F)C1CN   barrier 79.5 ± 2.1 kcal/mol; ΔE 25.3 ± 0.6 kcal/mol

---

**C[C@H]1O[C@@H]1OP.SC[SiH2]Cl**
  C[C@@H](O[SiH2]CS)[C@H](Cl)OP   barrier 29.1 ± 0.7 kcal/mol; ΔE -24.6 ± 0.7 kcal/mol
  C[C@@H](Cl)[C@@H](OP)O[SiH2]CS   barrier 49.6 ± 0.7 kcal/mol; ΔE -29.4 ± 0.7 kcal/mol

---

**CNN(C)CS.O=C(Br)CCBr**
  CNN(C)CSC(O)(Br)CCBr   barrier 45.3 ± 0.8 kcal/mol; ΔE -3.5 ± 0.8 kcal/mol  (addition)
  CNN(C)[C@H](S)[C@@](O)(Br)CCBr   barrier 83.5 ± 0.9 kcal/mol; ΔE -10.3 ± 0.8 kcal/mol  (addition)

---

**O=C1CC(S)=C(F)CC1O**
  C=C(F)C(=[SH+])C/C([O-])=C\O   barrier 64.6 ± 2.1 kcal/mol; ΔE 58.5 ± 2.1 kcal/mol  (ring opening)
  C=C(F)C(S)CC(=O)C=O   barrier 64.7 ± 0.7 kcal/mol; ΔE 20.4 ± 0.7 kcal/mol
  O=C1C[C@]2(S)O[C@H]1C[C@@H]2F   barrier 71.1 ± 0.7 kcal/mol; ΔE 3.1 ± 0.7 kcal/mol
  O.O=C1C=CC(F)=C(S)C1   barrier 71.4 ± 0.7 kcal/mol; ΔE 9.3 ± 0.7 kcal/mol  (loss of water)
  CC(=O)C(O)CC(F)=C=S   barrier 88.6 ± 0.7 kcal/mol; ΔE 32.3 ± 0.7 kcal/mol
  C/C(F)=C(/S)CC(=O)C=O   barrier 101.8 ± 0.7 kcal/mol; ΔE 17.4 ± 0.7 kcal/mol

---

**CC=C=NOCCC**
  CCC#N.CCC=O   barrier 19.4 ± 0.7 kcal/mol; ΔE -55.1 ± 0.6 kcal/mol

---

**C=CSNCCN**
  CC=S.N=CCN   barrier 37.6 ± 0.5 kcal/mol; ΔE 5.6 ± 0.5 kcal/mol
  C1CNSCCN1   barrier 54.3 ± 0.5 kcal/mol; ΔE -11.5 ± 0.5 kcal/mol

---

**CCOC1=CON1C.F[C@H]1C[C@@H]1S**
  CCO[C@@]1(S[C@H]2C[C@@H]2F)CON1C   barrier 20.0 ± 0.9 kcal/mol; ΔE -27.6 ± 0.9 kcal/mol  (addition)

---

**O=C(/C=C/CO)C(F)F**
  O/C(=C\C1CO1)C(F)F   barrier 52.5 ± 0.7 kcal/mol; ΔE 14.9 ± 0.6 kcal/mol
  O/C=C/C=C(\O)C(F)F   barrier 62.4 ± 0.6 kcal/mol; ΔE 0.1 ± 0.6 kcal/mol  ([1,5] hydrogen shift)
  O=C(CC1CO1)C(F)F   barrier 65.7 ± 0.6 kcal/mol; ΔE 12.4 ± 0.6 kcal/mol
  OCC=C=C(O)C(F)F   barrier 76.5 ± 0.6 kcal/mol; ΔE 24.2 ± 0.6 kcal/mol  ([1,3] hydrogen shift)
  C=C=CC(=O)C(F)F.O   barrier 77.3 ± 0.6 kcal/mol; ΔE 23.0 ± 0.6 kcal/mol  (loss of water)
  OC/C=C/C(O)=C(F)F   barrier 77.3 ± 0.6 kcal/mol; ΔE 13.8 ± 0.6 kcal/mol  ([1,3] hydrogen shift)
  O/C(=C/C1CO1)C(F)F   barrier 78.6 ± 0.6 kcal/mol; ΔE 20.2 ± 0.6 kcal/mol
  C=CC(=O)C(F)F.C=O   barrier 96.3 ± 0.7 kcal/mol; ΔE 20.5 ± 0.6 kcal/mol  (loss of formaldehyde)

---

**O=C(/C=C/[C@H](O)[C@@H]1CO1)[C@@H]1CO1**
  O=CCC(=O)/C=C/[C@H](O)[C@@H]1CO1   barrier 57.8 ± 2.1 kcal/mol; ΔE -23.5 ± 0.5 kcal/mol

---

**C=CN1CC=C1N**
  C=C/N=C(\N)C=C   barrier 26.2 ± 0.5 kcal/mol; ΔE -22.3 ± 0.5 kcal/mol  (ring opening)
  C=C/N=C(/N)C=C   barrier 34.2 ± 0.5 kcal/mol; ΔE -22.4 ± 0.5 kcal/mol  (ring opening)
  C/C=[N+]1/CC=C1[NH-]   barrier 39.9 ± 0.5 kcal/mol; ΔE 19.1 ± 0.5 kcal/mol  ([1,5] hydrogen shift)
  C/C=N\CC=C=N   barrier 56.4 ± 0.6 kcal/mol; ΔE -4.3 ± 0.5 kcal/mol
  C=C[NH+]1CC=C1[NH-]   barrier 67.4 ± 0.5 kcal/mol; ΔE 31.9 ± 0.5 kcal/mol  ([1,3] hydrogen shift)